Calculated reactions, lowest barriers found (electronic energies, gas phase; reactants and products apart; machine-learned potential, ±3 kJ/mol)

{"reactant": "NC(CO)NS.NSC=S", "reactions_kj_mol": [{"product": "NS[C@@H](S)SN[C@@H](N)CO", "reaction_energy": -54, "barrier": 99, "type": "addition"}, {"product": "NC(C=S)(CO)NS.NS", "reaction_energy": 47, "barrier": 271}]}